Isomers by computed energy, kcal/mol (gas phase, no zero-point energy; best shapes found; ±0.5 kcal/mol)

| isomer | energy |
|---|---|
| [SiH2]=C1C=CCCC1 | 0.0 |
| C=CCCC#C[SiH3] | 10.0 |
| C=CCC=C=C[SiH3] | 16.1 |
| [SiH3]C1=C=CCCC1 | 23.3 |